Computed reactant, transition state and product (electronic energies, gas phase; ±0.5 kcal/mol)

CCCNC(N)=O → CCCNC(=N)O ([1,3] hydrogen shift)

Reactant (Å):
C 1.09 0.14 -1.61
C 0.80 1.35 -0.74
C 0.48 0.99 0.70
N -0.70 0.15 0.84
C -0.57 -1.21 0.94
N -1.77 -1.90 0.83
O 0.49 -1.78 1.11
H 1.34 0.44 -2.63
H 1.92 -0.44 -1.21
H 0.23 -0.53 -1.67
H 1.66 2.02 -0.74
H -0.04 1.92 -1.16
H 0.33 1.89 1.29
H 1.30 0.43 1.14
H -1.55 0.49 0.42
H -2.59 -1.44 1.18
H -1.68 -2.85 1.13

Transition state (Å), 46.8 kcal/mol above it:
C 1.06 0.11 -1.62
C 0.83 1.33 -0.73
C 0.48 0.96 0.70
N -0.77 0.23 0.81
C -0.82 -1.10 0.93
N -1.85 -1.92 0.92
O 0.23 -1.83 1.10
H 1.32 0.40 -2.63
H 1.86 -0.52 -1.22
H 0.16 -0.51 -1.67
H 1.74 1.94 -0.71
H 0.04 1.95 -1.15
H 0.41 1.86 1.31
H 1.25 0.33 1.13
H -1.63 0.70 0.58
H -2.82 -1.63 0.92
H -0.77 -2.65 1.13

Product (Å), at 16.5 kcal/mol:
C 0.96 0.03 -1.58
C 0.79 1.27 -0.71
C 0.47 0.94 0.75
N -0.79 0.24 0.93
C -0.93 -1.12 0.90
N -1.99 -1.82 0.76
O 0.24 -1.76 1.11
H 1.20 0.31 -2.60
H 1.76 -0.60 -1.20
H 0.05 -0.57 -1.60
H 1.70 1.87 -0.72
H -0.01 1.90 -1.11
H 0.42 1.86 1.33
H 1.25 0.32 1.18
H -1.62 0.74 0.66
H -2.81 -1.23 0.61
H 0.01 -2.69 1.11

Bond lengths, start to saddle to product (Å; atoms in order): N6–H17 1.01, 1.32, 2.21; O7–H17 2.42, 1.30, 0.96


CSC1=NCCCN1 → C=C.C=NC(=N)SC (retro-[4+2] cycloaddition)

Reactant (Å):
C -2.48 1.23 1.65
S -2.12 1.37 -0.10
C -0.55 0.55 -0.15
N 0.01 0.13 0.92
C 1.28 -0.57 0.76
C 1.38 -1.29 -0.58
C 1.15 -0.30 -1.70
N -0.05 0.48 -1.42
H -2.52 0.18 1.95
H -1.71 1.73 2.23
H -3.44 1.71 1.80
H 2.09 0.15 0.85
H 1.38 -1.27 1.58
H 0.62 -2.08 -0.62
H 2.36 -1.76 -0.69
H 2.01 0.37 -1.78
H 1.03 -0.80 -2.66
H -0.71 0.61 -2.17

Transition state (Å), 60.6 kcal/mol above it:
C -2.58 1.09 1.54
S -2.02 1.51 -0.11
C -0.36 0.91 -0.10
N 0.01 0.14 0.94
C 1.27 -0.27 0.89
C 1.41 -1.64 -0.70
C 1.07 -0.90 -1.81
N 0.43 1.11 -1.12
H -2.57 0.01 1.69
H -1.96 1.57 2.29
H -3.60 1.47 1.61
H 2.02 0.35 0.41
H 1.59 -0.95 1.67
H 0.71 -2.34 -0.29
H 2.46 -1.83 -0.50
H 1.83 -0.41 -2.40
H 0.10 -0.99 -2.26
H -0.05 1.60 -1.88

Product (Å), at 41.6 kcal/mol:
C -2.95 1.22 1.62
S -2.60 1.68 -0.08
C -1.07 0.87 -0.42
N -0.57 0.06 0.61
C 0.65 0.23 0.91
C 2.33 -2.22 -0.78
C 2.50 -1.15 -1.55
N -0.47 0.95 -1.54
H -3.06 0.14 1.71
H -2.16 1.56 2.29
H -3.88 1.71 1.87
H 1.27 0.99 0.43
H 1.10 -0.41 1.67
H 1.35 -2.53 -0.46
H 3.17 -2.82 -0.45
H 3.49 -0.84 -1.88
H 1.66 -0.55 -1.88
H -0.98 1.53 -2.20

Changing bonds at start, saddle and product (Å; atoms numbered as listed): C5–C6 1.52, 2.10, 3.42; C7–N8 1.46, 2.22, 3.63